Computed activation energies (gas phase, no zero-point energy; relative to separate molecules; closed-shell steps only)

{
 "reactant": "CC(=O)/N=C(\\N)SCO",
 "reactions_kcal_mol": [
  {
   "product": "C/C(O)=N/C(=N)SCO",
   "barrier": 12.5,
   "error": 0.6,
   "type": "[1,5] hydrogen shift"
  },
  {
   "product": "C=O.CC(=O)NC(N)=S",
   "barrier": 12.8,
   "error": 0.6,
   "type": "loss of formaldehyde"
  },
  {
   "product": "CC(=O)N(CO)C(N)=S",
   "barrier": 51.1,
   "error": 0.6,
   "type": "[1,3] shift of a group"
  },
  {
   "product": "C=C(O)/N=C(\\N)SCO",
   "barrier": 75.4,
   "error": 0.6,
   "type": "[1,3] hydrogen shift"
  }
 ]
}


{
 "reactant": "C/C=C(\\S)C(O)OC(C)=N",
 "reactions_kcal_mol": [
  {
   "product": "C/C=C(\\S)C=O.CC(N)=O",
   "barrier": 32.2,
   "error": 0.7
  },
  {
   "product": "C/C=C1\\SC1O.CC(N)=O",
   "barrier": 40.8,
   "error": 0.7
  },
  {
   "product": "C/C=C(\\S)C=O.CC(=N)O",
   "barrier": 48.8,
   "error": 0.7
  },
  {
   "product": "CCC(=S)C(O)OC(C)=N",
   "barrier": 53.9,
   "error": 0.7
  }
 ]
}


{
 "reactant": "CC1=CCOC(=O)C1",
 "reactions_kcal_mol": [
  {
   "product": "C=CC(=C)C.O=C=O",
   "barrier": 42.3,
   "error": 0.3,
   "type": "retro-[4+2] cycloaddition"
  },
  {
   "product": "CC1=CCOC(O)=C1",
   "barrier": 66.5,
   "error": 0.3,
   "type": "[1,3] hydrogen shift"
  },
  {
   "product": "C/C(C=C=O)=C/CO",
   "barrier": 73.1,
   "error": 0.3
  },
  {
   "product": "C/C(=C/C=O)CC=O",
   "barrier": 74.3,
   "error": 0.4
  },
  {
   "product": "C=CC(=C)CC(=O)O",
   "barrier": 86.8,
   "error": 0.4
  },
  {
   "product": "CC1=CCOC1.[C-]#[O+]",
   "barrier": 99.6,
   "error": 0.3,
   "type": "loss of carbon monoxide"
  }
 ]
}


{
 "reactant": "[BH3-]C(C=[N+](C)C)C(N)=O",
 "reactions_kcal_mol": [
  {
   "product": "CN(C)[C@H]1[BH2-][C@@H]1C(=[NH2+])O",
   "barrier": 31.5,
   "error": 0.6
  },
  {
   "product": "[BH3-]C(C=[N+](C)C)C(=N)O",
   "barrier": 48.9,
   "error": 0.6,
   "type": "[1,3] hydrogen shift"
  }
 ]
}


{
 "reactant": "OCC1N=C1F.O[SiH]1COC1",
 "reactions_kcal_mol": [
  {
   "product": "COC[Si@H](O)OC[C@H]1N=C1F",
   "barrier": 25.7,
   "error": 0.8
  },
  {
   "product": "F.OCC1N=C1O[SiH]1COC1",
   "barrier": 43.2,
   "error": 0.8
  }
 ]
}


{
 "reactant": "COCCP(S)OC",
 "reactions_kcal_mol": [
  {
   "product": "CO.COCCP=S",
   "barrier": 35.9,
   "error": 0.6,
   "type": "loss of methanol"
  },
  {
   "product": "CCOC.COP=S",
   "barrier": 55.6,
   "error": 0.6
  },
  {
   "product": "C=CP(S)OC.CO",
   "barrier": 66.4,
   "error": 0.6,
   "type": "loss of methanol"
  },
  {
   "product": "C=C.COP(S)OC",
   "barrier": 71.0,
   "error": 0.6,
   "type": "loss of ethylene"
  }
 ]
}


{
 "reactant": "Cn1[c-][n+](C)cc1S(C)(=O)=O",
 "reactions_kcal_mol": [
  {
   "product": "Cc1ncc(S(C)(=O)=O)n1C",
   "barrier": 61.1,
   "error": 0.8,
   "type": "[1,2] shift of a group"
  },
  {
   "product": "C/N=C1\\C(S(C)(=O)=O)=CN1C",
   "barrier": 72.0,
   "error": 0.9,
   "type": "[1,2] shift of a group"
  }
 ]
}


{
 "reactant": "C=C(N)C(C)(C)C(=C)CN",
 "reactions_kcal_mol": [
  {
   "product": "C=C(CN)C(C)(C)C(C)=N",
   "barrier": 62.9,
   "error": 0.7,
   "type": "[1,3] hydrogen shift"
  },
  {
   "product": "CC1(C)C(=N)CCC1CN",
   "barrier": 68.0,
   "error": 2.1
  },
  {
   "product": "C#CN.CC(C)=C(C)CN",
   "barrier": 77.2,
   "error": 0.7
  }
 ]
}


{
 "reactant": "CC1NC(O)=C(N)O1",
 "reactions_kcal_mol": [
  {
   "product": "C/C=[NH+]/C(O)=C(/N)[O-]",
   "barrier": 19.5,
   "error": 0.6,
   "type": "ring opening"
  },
  {
   "product": "C/C=[O+]\\[C-](N)C(=N)O",
   "barrier": 50.2,
   "error": 0.6,
   "type": "ring opening"
  },
  {
   "product": "CC1[NH2+]C([O-])=C(N)O1",
   "barrier": 50.2,
   "error": 0.6,
   "type": "[1,3] hydrogen shift"
  },
  {
   "product": "C/C=N/C(O)=C(/N)O",
   "barrier": 67.2,
   "error": 0.6
  },
  {
   "product": "C/C=N\\C(O)C(N)=O",
   "barrier": 69.7,
   "error": 0.6
  }
 ]
}


{
 "reactant": "CN(COCS)C(N)Cl",
 "reactions_kcal_mol": [
  {
   "product": "CN(C=[NH2+])COCS.[Cl-]",
   "barrier": 10.4,
   "error": 0.6,
   "type": "dissociation"
  },
  {
   "product": "C=S.CN(CO)C(N)Cl",
   "barrier": 47.4,
   "error": 0.6
  },
  {
   "product": "C[NH+](C=N)COCS.[Cl-]",
   "barrier": 55.9,
   "error": 0.6,
   "type": "loss of chloride"
  }
 ]
}


{
 "reactant": "CC1(N)COCC[SiH2]1",
 "reactions_kcal_mol": [
  {
   "product": "CC1([NH3+])COCC[SiH-]1",
   "barrier": 55.8,
   "error": 0.6,
   "type": "[1,3] hydrogen shift"
  },
  {
   "product": "C=C[SiH2]C(C)(N)CO",
   "barrier": 73.0,
   "error": 0.6
  },
  {
   "product": "C.N=C1COCC[SiH2]1",
   "barrier": 80.8,
   "error": 2.1,
   "type": "loss of methane"
  },
  {
   "product": "CC(C)(N)[SiH2]CC=O",
   "barrier": 89.1,
   "error": 2.1
  },
  {
   "product": "COCC[SiH2]C(C)=N",
   "barrier": 95.4,
   "error": 0.6
  }
 ]
}


{
 "reactant": "CC(C)/N=C(/O)CCO",
 "reactions_kcal_mol": [
  {
   "product": "CC(C)NC(=O)CCO",
   "barrier": 35.7,
   "error": 0.6,
   "type": "[1,3] hydrogen shift"
  }
 ]
}